Retro-[2+2] cycloaddition, calculated reaction energy (gas phase, electronic energies; products apart; closed-shell steps only; ±0.03 eV)

reaction energy in eV
COC1C(=O)CN1C>>C=NC.COC=C=O  1.35
C=NC1(C)CCO1>>C=NC(=C)C.C=O  0.72
C=NC1(C)CCO1>>C=C.C=NC(C)=O  0.16
CC1(C2(Cl)CNO2)CC1>>C=N.CC1(C(=O)Cl)CC1  -1.57
C[C@H]1CC[C@]2(N)OCN12>>C=O.CC1CCC(N)=N1  -0.03
O=C(Br)C#CC1CCO1>>C=C.O=CC#CC(=O)Br  0.46